Addition, calculated (gas phase, electronic energies; relative to separate molecules; closed-shell steps only; ±0.7 kcal/mol)

(barrier, reaction energy; kcal/mol)
Cl.NCCN=C=S>>NCCNC(=S)Cl  25.4  -10.0
C#N.CCN=C=S>>C/C=N\C(=S)C=N  44.7  5.3
CCCN=C=S.c1c[nH]cn1>>CCC/N=C(/S)n1ccnc1  50.3  2.4
OCN=C=S.c1cc[nH]c1>>S=C=NCOC1C=CNC1  46.5  8.5
CNC.N#CCN=C=S>>C[NH+](C)/C([S-])=N/CC#N  3.6  -10.3
CN.O=C(O)CCN=C=S>>NC/C(S)=N\CCC(=O)O  78.9  -6.9
C=C(O)C(C)N.N=C1CSC1>>CC(N)C(=O)CC1(N)CSC1  22.1  -28.0
CN=C=S.CP(C)C>>C/N=C(/S)CP(C)C  75.4  -2.5
C#N.S=C=NCS>>N=CC(=S)/N=C\S  43.8  0.2
C=CC(=C)C.NCN=C=S>>C=CC(C)CNCN=C=S  58.9  -11.5
C=CCCCS.OC#CCPO>>CC(CCCS)C(=C=O)CPO  19.0  -52.3
FC(F)(F)CN=C=S.[SiH4]>>FC(F)(F)CN([SiH3])C=S  34.5  -33.2
C=COC.FC(F)(F)OCN=C=S>>COCCC(=S)/N=C\OC(F)(F)F  37.8  -10.0
F.S=C=NCc1ccncc1>>FC1(CN=C=S)C=CN=CC1  59.4  16.9
C#N.COCCN=C=S>>COC/C=N/C(=S)C=N  47.8  7.0